Computed reactions, easiest found (electronic energies, gas phase; relative to separate molecules; machine-learned potential, ±0.6 kcal/mol)

CCN=C=O.CNC
1. CC/N=C(/O)N(C)C; energy change -5.4 kcal/mol, barrier 31.9 kcal/mol  (addition)
2. CCNC(=O)CNC; energy change -21.5 kcal/mol, barrier 72.2 kcal/mol  (addition)